Lowest calculated barriers found (gas phase, electronic energies; products apart; ±0.6 kcal/mol)

Start: O=CN(CCl)CC(F)F
* C=[N+](CC(F)F)C([O-])Cl, barrier 42.8 kcal/mol, ΔE = 35.5 kcal/mol  ([1,3] shift of a group)
* F.O=CN(/C=C/F)CCl, barrier 70.9 kcal/mol, ΔE = 23.4 kcal/mol  (loss of hydrogen fluoride)
* FC(F)C/N=C/OCCl, barrier 76.6 kcal/mol, ΔE = 19.5 kcal/mol  ([1,3] shift of a group)
* C=C(F)F.O/C=N/CCl, barrier 83.4 kcal/mol, ΔE = 37.4 kcal/mol
* FC(F)CNCCl.[C-]#[O+], barrier 84.5 kcal/mol, ΔE = 12.8 kcal/mol  (loss of carbon monoxide)
* OC1N(CCl)CC1(F)F, barrier 88.7 kcal/mol, ΔE = 20.9 kcal/mol
* C=C(F)F.O/C=N\CCl, barrier 95.2 kcal/mol, ΔE = 38.2 kcal/mol
* O=C(F)N(CCl)CCF, barrier 104.3 kcal/mol, ΔE = -4.9 kcal/mol